Easiest reactions found, calculated (gas phase, electronic energies; relative to separate molecules; from a machine-learned potential, ±0.8 kcal/mol)

From C=C1ONC1=O.O=C1[C@@H]2[C@H](F)N12
  C=C1ON=C1O[C@H]1C(O)=N[C@H]1F   ΔE = -29 kcal/mol; barrier -1 kcal/mol